Isomers, calculated energies in kJ/mol (gas phase, no zero-point energy; best shapes found; ±2 kJ/mol)

isomer,energy
CC/C=C(\S)C(F)=S,0
CCCC(=S)C(F)=S,16
C/C=C/C(S)=C(/F)S,34
CCC(F)C(S)=C=S,42
CCC1S/C1=C(/F)S,75
CC/C=C1\SC1(F)S,82
F/C(S)=C(\S)C1CC1,84

isomer,energy
N[C@]1([C@H](Cl)OC(=O)F)CS1,0
N/C(CS)=C(\Cl)OC(=O)F,5
NC1=C(Cl)O[C@](O)(F)[C@H]1S,20
N/C(=C/S)[C@]1(Cl)O[C@@]1(O)F,123

isomer,energy
CCC1(/C=C/F)SC1=O,0
CCC(=C=CF)C(=O)S,31
CCC(=C=CF)C(O)=S,42
CC/C(C#CF)=C(/O)S,147

isomer,energy
FCCC1=NCS[SiH2]1,0
F[C@H]1C[C@]12NCS[SiH2]2,67
CC(F)C1=[SiH]SCN1,99
C=[NH+][C@@]1([SiH2][S-])C[C@@H]1F,180

isomer,energy
CN=C=C(C)[SiH2]S,0
C[N+]#CC(C)[SiH2][S-],44
C[NH+]=C=C(C)[SiH2][S-],86

isomer,energy
CC1(C)SC1NC=O,0
CC1(C)CN=COS1,76
CC1(C)C(C=N)S1=O,139
CC1(C)SO[C@H]2N[C@H]21,154
C[C@H]1CSO[C@H]2N[C@@H]12,165
CC(C)(SO)C1C=N1,221
C=C(C)[C@@H]1N[C@@H]1OS,237

isomer,energy
C[SiH](N)/C(C=N)=C\Br,0
C[Si@H](N)C1=CN[C@H]1Br,60
C[Si@H](N)[C@@]12CN1[C@H]2Br,116

isomer,energy
CC1=CCSCC1=O,0
CC1=C(O)CSC=C1,33
CC1=CCSC=C1O,41
C=CC1(C)SCC1=O,74
C=CC(C)C(=O)C=S,107

isomer,energy
CC1(Cl)CNCO1,0
ClCC1CNCO1,30
C/C(Cl)=C/NCO,43
C=C(Cl)CNCO,74

isomer,energy
CC(C)C1=NCC=C1,0
CC(C)C1=NC=CC1,9
CC(C)C1=CCC=N1,9